Isomers, calculated energies in kJ/mol (gas phase, no zero-point energy; best shapes found; machine-learned potential, ±2 kJ/mol)

CC1CCCP1C  0
C=C(CC)P(C)C  65
CP(C)C1CCC1  88
CP1(C)=CCCC1  129

CP(C)[C@H]1CC[C@H](Cl)C1  0
CP(C)[C@H]1CC[C@@H]1CCl  76
CP1(C)=CCCC1CCl  124

B[B-]1(CCO)SC(O)=[S+]1  0
O=C(S)[S+]1[BH2-]B1CCO  39
B[B-]12CCOC(O)(S1)[SH+]2  63

NC1C=CN=C1  0
N=CC1CC=N1  77
N/C=C1\C=NC1  84
N=CC1C=NC1  84
N[C@H]1[C@@H]2C=N[C@H]12  176